Calculated reactions, lowest barriers found (gas phase, no zero-point energy; products apart, ions in contact; closed-shell steps only; machine-learned potential)

From C=C(NC)/C(Br)=C/CC

| product | barrier (kJ/mol) | reaction energy (kJ/mol) |
|---|---|---|
| CCC1CC(NC)=C1Br | 165 ± 3 | +21 ± 3 |
| CC/C=C(Br)/C(C)=N\C | 259 ± 3 | -6 ± 3 |
| CCCC1(Br)C/C1=N\C | 287 ± 9 | +79 ± 3 |


From [N-]=[N+]=NC([O-])(F)CCN

| product | barrier (kJ/mol) | reaction energy (kJ/mol) |
|---|---|---|
| NCCC(=O)F.[N-]=[N+]=[N-] | 4 ± 3 | +1 ± 3 |


From COC#CC(O)(F)S

| product | barrier (kJ/mol) | reaction energy (kJ/mol) |
|---|---|---|
| COC#CC(=O)S.F | 145 ± 2 | -18 ± 2 |
| COC#CC(O)=S.F | 146 ± 2 | -13 ± 2 |
| COC(F)=C=C(O)S | 174 ± 2 | -46 ± 2 |
| COC#CC(=O)F.S | 175 ± 2 | -14 ± 2 |
| COC#CC(F)=S.O | 176 ± 2 | +28 ± 2 |
| C[O+]=C=CC(O)(F)[S-] | 198 ± 3 | +166 ± 9 |
| COC(O)=C=C(F)S | 237 ± 2 | -44 ± 2 |


From CN(CF)SC#CNO

| product | barrier (kJ/mol) | reaction energy (kJ/mol) |
|---|---|---|
| C=NCF.ONC=C=S | 155 ± 3 | +11 ± 3 |
| C/N=C/F.ONC=C=S | 155 ± 3 | -9 ± 3 |
| C=NC.ONC(F)=C=S | 162 ± 3 | +41 ± 3 |
| CNCF.ON=C=C=S | 171 ± 3 | +14 ± 3 |
| CN(CF)SC(O)=C=N | 174 ± 9 | -179 ± 3 |
| C/N=C\F.ONC=C=S | 185 ± 3 | -12 ± 3 |
| CN(CF)[S+]=C=CN[O-] | 262 ± 3 | +29 ± 3 |


From OC[C@@H]1CC[C@H]1c1ccc(Cl)cc1

| product | barrier (kJ/mol) | reaction energy (kJ/mol) |
|---|---|---|
| C=C.OC/C=C/c1ccc(Cl)cc1 | 297 ± 9 | +89 ± 4 |


From N/C(F)=C1/C=CCCC1

| product | barrier (kJ/mol) | reaction energy (kJ/mol) |
|---|---|---|
| F.N=C=C1C=CCCC1 | 237 ± 3 | +89 ± 3 |
| N=C(F)C1C=CCCC1 | 280 ± 3 | -17 ± 3 |
| NC(F)C1=CC=CCC1 | 309 ± 3 | +1 ± 3 |
| N[C@@]1(F)C2=C[C@H]1CCC2 | 318 ± 3 | +239 ± 3 |
| C=C(/C=C\CC)C(=N)F | 363 ± 3 | +59 ± 3 |
| N[C@@H](F)[C@]12C=CC[C@H]1C2 | 404 ± 9 | +49 ± 3 |


From C=C1CC(=C)C(=S)C1

| product | barrier (kJ/mol) | reaction energy (kJ/mol) |
|---|---|---|
| C=C1C=C(S)C(=C)C1 | 207 ± 2 | -18 ± 2 |
| C=C1C=C2CSC2C1 | 303 ± 3 | +38 ± 2 |
| S=C1C[C@@]23CC[C@@]12C3 | 367 ± 9 | +200 ± 2 |


From CC(N)=C=CC#N

| product | barrier (kJ/mol) | reaction energy (kJ/mol) |
|---|---|---|
| C=C(N)C1=CC1=N | 270 ± 2 | +136 ± 2 |
| CC1=C(CC#N)N1 | 289 ± 2 | +159 ± 2 |
| CC1=[C-]C(C#N)[NH2+]1 | 293 ± 2 | +270 ± 2 |
| C#CC(C)=N.C#N | 324 ± 2 | +111 ± 2 |
| CC1N/C1=C\C#N | 347 ± 9 | +35 ± 2 |
| CC(N)C#CC#N | 362 ± 2 | +18 ± 2 |


From C=NC(O)C(C)=O

| product | barrier (kJ/mol) | reaction energy (kJ/mol) |
|---|---|---|
| C=N.CC(=O)C=O | 198 ± 2 | +89 ± 2 |
| C#N.C/C(O)=C\O | 231 ± 2 | +90 ± 2 |
| CC1OCN=C1O | 246 ± 2 | -41 ± 2 |
| C=C1OCNC1O | 251 ± 2 | +28 ± 2 |
| C/N=C\O.C=C=O | 296 ± 2 | +97 ± 2 |
| C.C=NC=O.[C-]#[O+] | 314 ± 2 | +72 ± 2 |
| C=NC(O)C(=C)O | 316 ± 2 | +63 ± 2 |
| C=N/C(O)=C(/C)O | 316 ± 2 | +30 ± 2 |


From O=C(O)C[C@@H]1CC[C@H]1O

| product | barrier (kJ/mol) | reaction energy (kJ/mol) |
|---|---|---|
| OC1(O)C[C@@H]2CC[C@H]2O1 | 262 ± 2 | +147 ± 2 |
| O.O=C1C[C@@H]2CC[C@H]2O1 | 289 ± 2 | +148 ± 2 |
| C[C@@H]1CC[C@H]1O.O=C=O | 331 ± 2 | -8 ± 2 |
| CCC(C=O)CC(=O)O | 333 ± 2 | -41 ± 2 |
| O=CCCCCC(=O)O | 335 ± 2 | -40 ± 2 |
| O.O=C=C[C@@H]1CC[C@H]1O | 339 ± 2 | +169 ± 2 |


From C[C@@]1(O)C=CSC[Si@]1(C)CN

| product | barrier (kJ/mol) | reaction energy (kJ/mol) |
|---|---|---|
| C[C@@]1(O)[CH-][C@@H]2[NH2+]C[Si@@]1(C)CS2 | 204 ± 3 | +196 ± 3 |
| C=C1C=CSC[Si]1(C)CN.O | 246 ± 3 | +27 ± 3 |
| CC[Si@]1(CN)SC=C[C@@]1(C)O | 313 ± 3 | -70 ± 3 |
| C=C[C@@](C)(O)[Si@](C)(C=S)CN | 326 ± 9 | +89 ± 3 |
| CC1=C=CSC[Si]1(C)CN.O | 328 ± 3 | +131 ± 3 |


From C=C(N)C1(CSC)[BH2-][S+]1N

| product | barrier (kJ/mol) | reaction energy (kJ/mol) |
|---|---|---|
| CSCC1=C(N)C[NH2+]S[BH2-]1 | 78 ± 3 | +2 ± 3 |
| CSCC1(C(C)=N)[BH2-][S+]1N | 281 ± 3 | -7 ± 3 |
| [CH-]=C([NH3+])C1(CSC)[BH2-][S+]1N | 308 ± 3 | +257 ± 3 |